COCOCC(F)F with 8 partners: lowest calculated barriers found (gas phase, no zero-point energy; reactants and products apart; closed-shell steps only; machine-learned potential)

barrier and reaction energy in kcal/mol
hydrazoic acid → COCN=[N+]=[N-].OCC(F)F   47.3 ± 0.8   -1.0 ± 0.8
hydrogen chloride → COCOCC(F)Cl.F   50.9 ± 0.6   2.7 ± 0.6
hydrogen fluoride → CO.FCOCC(F)F   52.8 ± 0.7   3.0 ± 0.6
hydrogen sulfide → CO.FC(F)COCS   55.6 ± 0.6   0.3 ± 0.6
ammonia → COCN.OCC(F)F   61.7 ± 0.6   -0.5 ± 0.6
isoprene → COCOCC(F)(F)CC=C(C)C   62.0 ± 2.2   -25.5 ± 0.9
silane → COC.FC(F)CO[SiH3]   66.6 ± 0.6   -30.3 ± 0.6
methylamine → CNCOC.OCC(F)F   66.9 ± 0.7   -3.7 ± 0.7